Calculated reactions, lowest barriers found (gas phase, no zero-point energy; products apart; ±3 kJ/mol)

Reactant: C[C@H]1S[C@H]2CO[C@@H](O)C1=N2
Product: C=O.CC1SC=N/C1=C/O
Reaction energy: -86 kJ/mol
Barrier: 67 kJ/mol

Reactant: C[C@H]1S[C@H]2CO[C@@H](O)C1=N2
Product: C[C@H]1S[C@]12N=CCO[C@H]2O
Reaction energy: -137 kJ/mol
Barrier: 110 kJ/mol

Reactant: C[C@H]1S[C@H]2CO[C@@H](O)C1=N2
Product: C[C@@H]1[C]N2[C@H](O)OC[C@@H]2S1
Reaction energy: -47 kJ/mol
Barrier: 156 kJ/mol

Reactant: C[C@H]1S[C@H]2CO[C@@H](O)C1=N2
Product: C[C@H]1S[C@H]2COC(O)=C1N2
Reaction energy: -77 kJ/mol
Barrier: 212 kJ/mol